Computed activation energies (gas phase, no zero-point energy; relative to separate molecules; ±2 kJ/mol)

product, barrier (kJ/mol)

Reactions of BC.CC(=O)/C=C/C(C)(C)C
CBC(CC(C)=O)C(C)(C)C	-5  (addition)

Reactions of BC.CC(=O)/C=C/F
CBOC(C)/C=C/F	1  (addition)
CBC(F)CC(C)=O	14  (addition)
B[C@@H](C(C)=O)[C@@H](C)F	68
C=CC(C)=O.CBF	130

Reactions of BC.C=CC(=O)COC(C)=O
C[BH-]1[O+]=C(C)OCC(=O)C1C	-10
C=CC(=O)COBC.CC=O	53
C=C1OCCC(=O)C[O+]1[BH2-]C	262

Reactions of BC.C=CC(=O)CBr
C[BH-]1CCC(CBr)=[O+]1	-13
BC(CC)C(=O)CBr	42
BCC/C=C(\O)CBr	151  (addition)
C=CC(C)=O.CBBr	194